Calculated reactions, lowest barriers found (electronic energies, gas phase; products apart; closed-shell steps only)

Start: C/N=N\C/C(N)=N\C

| product | reaction energy (kcal/mol) | barrier (kcal/mol) |
|---|---|---|
| CC/C(N)=N\C.N#N | -63 ± 1 | 45 ± 2 |
| C/N=N\CC(=N)NC | -3 ± 1 | 46 ± 1 |
| CN=C=N.[CH2-]/[NH+]=N\C | 32 ± 1 | 51 ± 1 |
| C=NC(=C)N.CN=N | 20 ± 1 | 55 ± 2 |
| C=NNC.CN=C=N | 15 ± 1 | 58 ± 1 |

Start: CC1(OC=O)COS1

| product | reaction energy (kcal/mol) | barrier (kcal/mol) |
|---|---|---|
| CC(=O)COSC=O | -6 ± 1 | 43 ± 1 |
| C[C-]1C2O[S+]12.O=CO | 14 ± 1 | 45 ± 1 |
| C=C1COS1.O=CO | 19 ± 1 | 47 ± 1 |

Start: O/N=C1/CN2CC2O1

| product | reaction energy (kcal/mol) | barrier (kcal/mol) |
|---|---|---|
| [O-]/N=C(\O)C[N+]1=CC1 | 62 ± 1 | 63 ± 1 |
| O=C(CN1C=C1)NO | 41 ± 1 | 69 ± 1 |
| C=C(NO)OC1C=N1 | 32 ± 1 | 77 ± 1 |
| ONC1=CN2CC2O1 | 18 ± 1 | 82 ± 1 |
| O=CC/N=C\C=N\O | -8 ± 1 | 86 ± 1 |